Isomers, calculated energies in eV (electronic energies, gas phase; best shapes found; ±0.03 eV)

CSCC(C=N)ON=O < CS(=O)C/C=C/NN=O < CSC/C=C/N[N+](=O)[O-] < CSC/C=C/N=[N+](\[O-])O < CSC/C=C/O[N+](=N)[O-]
0.00, 0.06, 0.51, 0.69, 1.18

CC1=C(O)C(C)(C)CCC1 < CC(=C=O)CCCC(C)C < C=CC(C)(C)C(O)C(=C)C
0.00, 0.81, 1.20

C=C1CN=CCCN1CC < C=C/C=N\C/C(C)=N/CC < C=CN(CC)C(=C)CN=C < C=C1C[N-]C=CC[NH+]1CC
0.00, 0.27, 0.70, 2.06

N=C1COC(N)(F)O1 < N=C1COC(F)NO1 < N[C@@]12CO[C@@H](F)N1O2 < N=C(CO)O/N=C\F < N=C(CO)O/N=C/F
0.00, 2.23, 2.34, 2.39, 2.60